Computed reactions and their energies (gas phase, electronic energies; reactants and products apart; closed-shell steps only; from a machine-learned potential, ±3 kJ/mol)

reactant: [N-]=[N+]=CC=O.c1ccoc1
product: O=C[C@@H]1N=N[C@H]2C=CO[C@@H]12
reaction energy: -53 kJ/mol

reactant: [N-]=[N+]=CC=O.c1ccoc1
product: O=C[C@@H]1N=N[C@@H]2C=CO[C@H]12
reaction energy: -45 kJ/mol

reactant: [N-]=[N+]=CC=O.c1ccoc1
product: O=C[C@@H]1N=N[C@H]2OC=C[C@@H]12
reaction energy: -52 kJ/mol

reactant: [N-]=[N+]=CC=O.c1ccoc1
product: O=C[C@@H]1N=N[C@@H]2OC=C[C@H]12
reaction energy: -50 kJ/mol

reactant: [N-]=[N+]=CC=O.c1ccoc1
product: [N-]=[N+]=CC(=O)C1C=CCO1
reaction energy: -37 kJ/mol

---

reactant: C/C=C(/C)C(F)S
product: C/C=C(/C)C=S.F
reaction energy: 25 kJ/mol

reactant: C/C=C(/C)C(F)S
product: C=C/C(C)=C/S.F
reaction energy: 34 kJ/mol

reactant: C/C=C(/C)C(F)S
product: C=C/C(C)=C/F.S
reaction energy: 74 kJ/mol

reactant: C/C=C(/C)C(F)S
product: C/C(=C/F)C(C)S
reaction energy: 2 kJ/mol

reactant: C/C=C(/C)C(F)S
product: CC[C@@]1(C)S[C@@H]1F
reaction energy: -14 kJ/mol

reactant: C/C=C(/C)C(F)S
product: C=C/C(C)=C\S.F
reaction energy: 37 kJ/mol

reactant: C/C=C(/C)C(F)S
product: C/C(=C/S)C(C)F
reaction energy: -14 kJ/mol

---

reactant: CC1=NCC(O)NO1
product: C=NC(C)=O.N=CO
reaction energy: -71 kJ/mol

reactant: CC1=NCC(O)NO1
product: CC1=[NH+]CC([O-])NO1
reaction energy: 139 kJ/mol

reactant: CC1=NCC(O)NO1
product: C/C(=N/CC=O)ON
reaction energy: 58 kJ/mol

reactant: CC1=NCC(O)NO1
product: CC1=NCC=NO1.O
reaction energy: 26 kJ/mol

reactant: CC1=NCC(O)NO1
product: CC1=NCC(NO)O1
reaction energy: -13 kJ/mol

---

reactant: NC1CC=NC1.[SiH3]/C=C/CS
product: N[C@@H]1CN[C@H](SC/C=C/[SiH3])C1
reaction energy: -58 kJ/mol

reactant: NC1CC=NC1.[SiH3]/C=C/CS
product: N[C@@H]1C=N[C@@H]([C@H](C[SiH3])CS)C1
reaction energy: -96 kJ/mol

reactant: NC1CC=NC1.[SiH3]/C=C/CS
product: N[C@@H]1CCN([C@H](C=[SiH2])CS)C1
reaction energy: 43 kJ/mol

reactant: NC1CC=NC1.[SiH3]/C=C/CS
product: N[C@@H]1CN=C[C@H]1[C@H](C[SiH3])CS
reaction energy: -89 kJ/mol

---

reactant: C[C@@]1(Br)SC[C@H]([SiH3])C1=N
product: CC1(Br)SCC=C1N[SiH3]
reaction energy: -51 kJ/mol

reactant: C[C@@]1(Br)SC[C@H]([SiH3])C1=N
product: Br.C=C1SCC([SiH3])C1=N
reaction energy: 79 kJ/mol

reactant: C[C@@]1(Br)SC[C@H]([SiH3])C1=N
product: C=C([SiH3])C(=N)C(C)(S)Br
reaction energy: 92 kJ/mol

reactant: C[C@@]1(Br)SC[C@H]([SiH3])C1=N
product: C/C(Br)=C(\N)C([SiH3])C=S
reaction energy: 94 kJ/mol

reactant: C[C@@]1(Br)SC[C@H]([SiH3])C1=N
product: C[C@@H](Br)SC[C@H]([SiH3])C#N
reaction energy: 17 kJ/mol

---

reactant: [N-]=[N+]=CCc1ccccc1
product: C=Cc1ccccc1.N#N
reaction energy: -209 kJ/mol

reactant: [N-]=[N+]=CCc1ccccc1
product: C1=C[C@@H]2N3N=CC[C@@]23C=C1
reaction energy: 103 kJ/mol

reactant: [N-]=[N+]=CCc1ccccc1
product: C1=C[C@@H]2N=N[C@H]3C[C@@]23C=C1
reaction energy: 99 kJ/mol

reactant: [N-]=[N+]=CCc1ccccc1
product: N=N/C=C/c1ccccc1
reaction energy: -5 kJ/mol

reactant: [N-]=[N+]=CCc1ccccc1
product: C1=NNc2ccccc2C1
reaction energy: -98 kJ/mol

reactant: [N-]=[N+]=CCc1ccccc1
product: N=N/C=C\c1ccccc1
reaction energy: 4 kJ/mol

reactant: [N-]=[N+]=CCc1ccccc1
product: C#[N+][N-]C1C=CC=CC1=C
reaction energy: 238 kJ/mol

---

reactant: CC1(OC(=N)F)CCCN1
product: CC1=NCCC1.NC(=O)F
reaction energy: -27 kJ/mol

reactant: CC1(OC(=N)F)CCCN1
product: C=C1CCCN1.NC(=O)F
reaction energy: 8 kJ/mol

---

reactant: CBOC(C)=C=O
product: CC1(C=O)CBO1
reaction energy: -43 kJ/mol

reactant: CBOC(C)=C=O
product: CB=O.CC#CO
reaction energy: 35 kJ/mol

---

reactant: CC1(CF)SCC=C1F
product: C/C(CF)=C(\F)C1CS1
reaction energy: 63 kJ/mol

reactant: CC1(CF)SCC=C1F
product: CC(=C\F)/C(F)=C\CS
reaction energy: 70 kJ/mol

reactant: CC1(CF)SCC=C1F
product: CF.Cc1sccc1F
reaction energy: 26 kJ/mol

reactant: CC1(CF)SCC=C1F
product: C.FCc1sccc1F
reaction energy: 15 kJ/mol

reactant: CC1(CF)SCC=C1F
product: CC1(F)CC(F)=CCS1
reaction energy: -29 kJ/mol

---

reactant: N#CCC=[N+]=[N-].Oc1ccccc1
product: N#CC[C@@H]1N=N[C@H]2C=CC=C(O)[C@H]21
reaction energy: -41 kJ/mol

reactant: N#CCC=[N+]=[N-].Oc1ccccc1
product: N#CC[C@@H]1N=N[C@]2(O)C=CC=C[C@H]12
reaction energy: -38 kJ/mol

reactant: N#CCC=[N+]=[N-].Oc1ccccc1
product: N#CC[C@@H]1N=N[C@@]2(O)C=CC=C[C@@H]12
reaction energy: -42 kJ/mol

reactant: N#CCC=[N+]=[N-].Oc1ccccc1
product: [N-]=[N+]=CCC(=N)C1C=CC=CC1=O
reaction energy: 40 kJ/mol

---

reactant: N/C(O)=C(\S)C#CCCl
product: NC(=O)C(S)=C=CCCl
reaction energy: -70 kJ/mol

reactant: N/C(O)=C(\S)C#CCCl
product: N=C(O)C(S)C#CCCl
reaction energy: 23 kJ/mol

reactant: N/C(O)=C(\S)C#CCCl
product: NC(=O)C(=S)/C=C/CCl
reaction energy: -128 kJ/mol

---

reactant: O[C@@]1(S)C[C@@H]2CCN[C@@H]21
product: O.S=C1C[C@@H]2CCN[C@H]12
reaction energy: 51 kJ/mol

reactant: O[C@@]1(S)C[C@@H]2CCN[C@@H]21
product: O=C1C[C@@H]2CCN[C@H]12.S
reaction energy: 43 kJ/mol

reactant: O[C@@]1(S)C[C@@H]2CCN[C@@H]21
product: OC(=S)CC1CCNC1
reaction energy: -57 kJ/mol

reactant: O[C@@]1(S)C[C@@H]2CCN[C@@H]21
product: C[C@@H]1CCN[C@@H]1C(O)=S
reaction energy: -75 kJ/mol

reactant: O[C@@]1(S)C[C@@H]2CCN[C@@H]21
product: C=CCCN/C=C(/O)S
reaction energy: 70 kJ/mol

reactant: O[C@@]1(S)C[C@@H]2CCN[C@@H]21
product: C[C@@H]1CCN[C@@H]1C(=O)S
reaction energy: -81 kJ/mol

reactant: O[C@@]1(S)C[C@@H]2CCN[C@@H]21
product: O.SC1=C2NCCC2C1
reaction energy: 109 kJ/mol

reactant: O[C@@]1(S)C[C@@H]2CCN[C@@H]21
product: O[C@@H](S)C[C@H]1C=NCC1
reaction energy: -27 kJ/mol